Calculated reaction energies (electronic energies, gas phase; relative to separate molecules; products in contact; machine-learned potential, ±0.8 kcal/mol)

Start: CSC1=CNS1.S=C=C=CCl
- CSC1=S2#[N+]C12.[S-]C#CCCl: ΔE = 1.7 kcal/mol